Computed reactions and their energies (electronic energies, gas phase; products apart; closed-shell steps only; ±3 kJ/mol)

Reactant: NC(CC(=O)O)C(F)(F)F
Product: NC(C=C(O)O)C(F)(F)F
Reaction energy: 83 kJ/mol

Reactant: NC(CC(=O)O)C(F)(F)F
Product: C=C(O)O.N=CC(F)(F)F
Reaction energy: 218 kJ/mol

Reactant: NC(CC(=O)O)C(F)(F)F
Product: N.O=C(O)/C=C/C(F)(F)F
Reaction energy: 83 kJ/mol

Reactant: NC(CC(=O)O)C(F)(F)F
Product: CC(N)C(F)(F)F.O=C=O
Reaction energy: -26 kJ/mol

Reactant: NC(CC(=O)O)C(F)(F)F
Product: F.NC(CC(=O)O)=C(F)F
Reaction energy: 125 kJ/mol

Reactant: NC(CC(=O)O)C(F)(F)F
Product: FC(F)F.N/C=C/C(=O)O
Reaction energy: 83 kJ/mol

Reactant: C=C1CCC1(N)C#CBr
Product: C#CCCC(N)=C=CBr
Reaction energy: -8 kJ/mol

Reactant: C=C1CCC1(N)C#CBr
Product: NC1=C(CC#CBr)CC1
Reaction energy: -17 kJ/mol

Reactant: C=C1CCC1(N)C#CBr
Product: C[C@@]12CC[C@]1(C#CBr)N2
Reaction energy: 26 kJ/mol

Reactant: C=C1CCC1(N)C#CBr
Product: C=C(CC)C(=N)C#CBr
Reaction energy: -63 kJ/mol

Reactant: NC(CCl)Cc1ccccc1
Product: C=C1C=CC=CC1.N=CCCl
Reaction energy: 228 kJ/mol

Reactant: NC(CCl)Cc1ccccc1
Product: ClC[C@@H]1CC2=CC=CC[C@H]2N1
Reaction energy: 101 kJ/mol

Reactant: NC(CCl)Cc1ccccc1
Product: ClC[C@@H]1C[C@@]2(C=CC=CC2)N1
Reaction energy: 173 kJ/mol

Reactant: NC(CCl)Cc1ccccc1
Product: CCl.N=CCc1ccccc1
Reaction energy: 93 kJ/mol